Isomers, calculated energies in kJ/mol (electronic energies, gas phase; best shapes found; ±3 kJ/mol)

C=C(F)/C=C(\Cl)Br  0
F[C@]12C[C@H]1[C@]2(Cl)Br  129
FC(Cl)(Br)C1=CC1  146

---

O=C=NC[C@H]1C[C@@H]2S[C@H]12  0
O=C=NCC1C=C(S)C1  1
O=C=NCC1=CC(S)C1  15
O=C=NC[C@H]1C=C[C@@H]1S  19
O=C=NCC1[CH-][S+]=CC1  61

---

C=CCC(Br)CC  0
C=CC(C)CCBr  2
C=CC(Br)CCC  2
C[C@H]1[C@@H](C)C[C@@H]1Br  5

---

CC1=CC(C)(C)C(C)(F)CO1  0
C/C=C1/OCC(C)(F)C1(C)C  29
CC#CC(C)(C)C(C)(F)CO  122

---

C/C=C1/CN=C1/C(F)=N/C  0
CC#CC(=N\C)/C(F)=N/C  27
C=N/C(F)=C1/NC/C1=C/C  32
C=NC(=C=CC)/C(F)=N/C  50
C/N=C(\F)[C@]12N=C[C@H]1[C@@H]2C  78
CCC1=CN=C1/C(F)=N/C  130

---

C[C@H]1C[C@@H]2N=C(Cl)S[C@@H]2P1  0
CC1C/C(=N/C(=S)Cl)CP1  56
C[C@H]1C[C@H](/N=C(\S)Cl)C=P1  93
C[C@H]1C[C@H](/N=C/Cl)C(=S)P1  94
C=C(C)P[C@@H]1C=N[C@@H](Cl)S1  108
C[C@H]1C[C-]2[NH+]=C(Cl)S[C@@H]2P1  191
C[C@H]1C[C@H]2[C@H](S)P1N2[C]Cl  202
C[C@H]1C[C@@H]2N=C(Cl)[PH]13S[C@@H]23  205

---

C=C/C(C#N)=C(/C)C(=C)C  0
C#C/C(C#N)=C(/C)C(C)C  65
C#C/C(C#N)=C(\C)C(C)C  65
C=C=C(C#N)C(C)=C(C)C  72

---

C/N=C/C(C)=C=O  0
C=C(C=O)/C=N/C  10
CN=C=C(C)C=O  19
CC1=CN(C)C1=O  32
C/N=C/C1CC1=O  100

---

C[C@H](N)[C@@]1(C)CCCO1  0
COCCCC(C)C=N  81
COCCC/C(C)=C/N  83

---

C=C(CC(C)=O)C1(O)CC1  0
C=C1CCC(C2(O)CC2)O1  6
C=C(C)OC(=C)C1(O)CC1  84